[1,3] hydrogen shift: 14 computed examples (gas phase, electronic energies; closed-shell steps only; machine-learned potential, ±0.6 kcal/mol)

(reaction energy; kcal/mol)
C=C(N)[C@]12C[C@H]1CNC2=O → C=C(N)[C@]12C[C@H]1CN=C2O: +14.5
CNN=C=CC(C)Cl → C/N=N/C=C\C(C)Cl: -12.5
CC(C)OCC=S → CC(C)O/C=C/S: -3.6
CC(C)C(S)=C(N)N → CC(C)/C(S)=C(\[NH-])[NH3+]: +39.0
C=C(N)C(/C=C/N)CN → C=C(N)C(CN)CC=N: -1.2
C[C@H]1C[C@](C)(C=S)ONC1=O → C[C@H]1C[C@](C)(C=S)ON=C1O: +6.7
CCC(N)(S)N(C)O → CCC([NH3+])([S-])N(C)O: +10.0
CC(C)/C=C(\N)P → CC(C)/C=C(\[NH3+])[PH-]: +43.8
C/N=C1/CCCCC1=O → C/N=C1/CCCC=C1O: +7.8
CCCCOC(=S)C=S → CCCCOC(S)=C=S: +22.0
CSNC(C)N → CS[N-]C(C)[NH3+]: +48.7
CCC(N)(C(=N)C=S)C(O)=S → CCC(N)(C(O)=S)C(N)=C=S: +2.8
COP(=O)([O-])OCS(C)=O → COP(=O)([O-])O[CH-][S+](C)O: +29.1
CC(=O)/C=C(\[O-])CCC#N → C=C([O-])CC(=O)CCC#N: +19.0